Lowest calculated barriers found (electronic energies, gas phase; reactants and products apart; closed-shell steps only; machine-learned potential)

reactant: C[C@H](Br)[C@]1(F)CCN1
product: CC(Br)C1=NCC1.F
barrier: 170 ± 2 kJ/mol
reaction energy: +60 ± 2 kJ/mol

reactant: CSC#CON(C)C(C)C
product: CSC(=C=O)N(C)C(C)C
barrier: 52 ± 9 kJ/mol
reaction energy: -251 ± 3 kJ/mol

reactant: C=CCC(C)(O)C(=N)C=S
product: C=CC.CC(=O)C(=N)C=S
barrier: 185 ± 3 kJ/mol
reaction energy: +54 ± 3 kJ/mol

reactant: C=CCC(C)(O)C(=N)C=S
product: C=CC[C@]1(C)O[C@]1(N)C=S
barrier: 196 ± 3 kJ/mol
reaction energy: +53 ± 3 kJ/mol

reactant: C=CCC(C)(O)C(=N)C=S
product: C=CCC(C)=O.N=CC=S
barrier: 397 ± 3 kJ/mol
reaction energy: +64 ± 3 kJ/mol

reactant: C=CCC(C)(O)C(=N)C=S
product: C.C=CCC(=O)C(=N)C=S
barrier: 415 ± 3 kJ/mol
reaction energy: +50 ± 3 kJ/mol

reactant: CP1=[BH-]CC[O+]=1
product: C[B-]1=[PH]=[O+]CC1
barrier: 76 ± 2 kJ/mol
reaction energy: -22 ± 2 kJ/mol

reactant: CP1=[BH-]CC[O+]=1
product: C1C[BH-]2C[PH]2=[O+]1
barrier: 85 ± 2 kJ/mol
reaction energy: -22 ± 2 kJ/mol

reactant: CP1=[BH-]CC[O+]=1
product: CP1[BH2-]CC=[O+]1
barrier: 150 ± 2 kJ/mol
reaction energy: +97 ± 2 kJ/mol

reactant: CP1=[BH-]CC[O+]=1
product: C=PBCCO
barrier: 243 ± 2 kJ/mol
reaction energy: +130 ± 2 kJ/mol

reactant: C#C/C(C)=C(/N)[O-]
product: [CH-]=C=C(C)C(=N)O
barrier: 154 ± 2 kJ/mol
reaction energy: +40 ± 2 kJ/mol

reactant: CC[C@](C)(F)[C@@H](C)OS
product: C=C(CC)C(C)OS.F
barrier: 258 ± 3 kJ/mol
reaction energy: +72 ± 3 kJ/mol

reactant: CC[C@](C)(F)[C@@H](C)OS
product: CC/C(C)=C(/C)OS.F
barrier: 259 ± 3 kJ/mol
reaction energy: +67 ± 3 kJ/mol

reactant: CC[C@](C)(F)[C@@H](C)OS
product: C=CC(C)(F)CC.OS
barrier: 260 ± 3 kJ/mol
reaction energy: +80 ± 3 kJ/mol

reactant: CC[C@](C)(F)[C@@H](C)OS
product: C/C=C(/C)C(C)OS.F
barrier: 262 ± 3 kJ/mol
reaction energy: +66 ± 3 kJ/mol

reactant: CC[C@](C)(F)[C@@H](C)OS
product: CC[C@@](C)(OS)[C@H](C)F
barrier: 281 ± 3 kJ/mol
reaction energy: +10 ± 3 kJ/mol

reactant: CC[C@](C)(F)[C@@H](C)OS
product: CC[C@@](F)(CS)[C@@H](C)O
barrier: 351 ± 3 kJ/mol
reaction energy: -66 ± 3 kJ/mol

reactant: C1=NCON=C1
product: C=N/C=C\N=O
barrier: 133 ± 2 kJ/mol
reaction energy: +105 ± 2 kJ/mol

reactant: C1=NCON=C1
product: C1=NC2CN2O1
barrier: 189 ± 2 kJ/mol
reaction energy: +39 ± 2 kJ/mol

reactant: C1=NCON=C1
product: C1=CNOC=N1
barrier: 202 ± 2 kJ/mol
reaction energy: +23 ± 2 kJ/mol

reactant: C1=NCON=C1
product: C1=C[NH+]=CO[N-]1
barrier: 278 ± 2 kJ/mol
reaction energy: +98 ± 2 kJ/mol

reactant: C1=NCON=C1
product: [C]1C=NCON1
barrier: 328 ± 2 kJ/mol
reaction energy: +149 ± 2 kJ/mol

reactant: CC(N)([SiH3])CN
product: CC1(N)CN[SiH2]1.[H][H]
barrier: 259 ± 2 kJ/mol
reaction energy: +73 ± 2 kJ/mol

reactant: CC(N)([SiH3])CN
product: CC(N)C=N.[SiH4]
barrier: 349 ± 2 kJ/mol
reaction energy: +88 ± 2 kJ/mol

reactant: CC(N)([SiH3])CN
product: CC(=N)[SiH3].CN
barrier: 427 ± 2 kJ/mol
reaction energy: +82 ± 2 kJ/mol

reactant: CC(N)([SiH3])CN
product: C=N.CC(N)[SiH3]
barrier: 436 ± 2 kJ/mol
reaction energy: +102 ± 2 kJ/mol

reactant: CCOC/C(N)=C(/Cl)CC
product: C=C(N)C(Cl)CC.CC=O
barrier: 220 ± 3 kJ/mol
reaction energy: +22 ± 3 kJ/mol

reactant: CCOC/C(N)=C(/Cl)CC
product: CCOCC(=N)C(Cl)CC
barrier: 379 ± 9 kJ/mol
reaction energy: -2 ± 3 kJ/mol

reactant: CCOC/C(N)=C(/Cl)CC
product: CCC(Cl)=C=N.[CH2-][OH+]CC
barrier: 465 ± 3 kJ/mol
reaction energy: +511 ± 3 kJ/mol

reactant: C=CS(=O)(=O)CC[SiH3]
product: CC=S1(=O)CC[SiH2]O1
barrier: 186 ± 2 kJ/mol
reaction energy: +1 ± 2 kJ/mol

reactant: C=CS(=O)(=O)CC[SiH3]
product: CC1[SiH2]CCS1(=O)=O
barrier: 196 ± 2 kJ/mol
reaction energy: -123 ± 2 kJ/mol

reactant: C=CS(=O)(=O)CC[SiH3]
product: C=C[SH]1(=O)CC[SiH2]O1
barrier: 203 ± 2 kJ/mol
reaction energy: +159 ± 2 kJ/mol

reactant: C=CS(=O)(=O)CC[SiH3]
product: O=S1(=O)CC[SiH2]CC1
barrier: 248 ± 2 kJ/mol
reaction energy: -130 ± 2 kJ/mol

reactant: C=CS(=O)(=O)CC[SiH3]
product: C=C.O=S1CC[SiH2]O1
barrier: 279 ± 2 kJ/mol
reaction energy: -91 ± 2 kJ/mol

reactant: C=CS(=O)(=O)CC[SiH3]
product: C=CS(=O)(O)=CC[SiH3]
barrier: 284 ± 2 kJ/mol
reaction energy: +201 ± 2 kJ/mol

reactant: C=CS(=O)(=O)CC[SiH3]
product: O=S1(O)=CC[SiH2]CC1
barrier: 290 ± 2 kJ/mol
reaction energy: +79 ± 2 kJ/mol

reactant: C=CS(=O)(=O)CC[SiH3]
product: O=S1(=O)CCC([SiH3])C1
barrier: 392 ± 3 kJ/mol
reaction energy: -78 ± 2 kJ/mol

reactant: C#CC(Br)=C=C.OC12CN1S2
product: C=C=C(Br)/C=C/OC12CN1S2
barrier: 227 ± 3 kJ/mol
reaction energy: -132 ± 3 kJ/mol

reactant: C[C@H]1C(=O)NC[C@H]1C
product: C[C@H]1C(O)=NC[C@H]1C
barrier: 217 ± 2 kJ/mol
reaction energy: +51 ± 2 kJ/mol

reactant: C[C@H]1C(=O)NC[C@H]1C
product: CCC(C)CN=C=O
barrier: 422 ± 2 kJ/mol
reaction energy: +52 ± 2 kJ/mol

reactant: C[C@H]1C(=O)NC[C@H]1C
product: C=NC(=O)C(C)CC
barrier: 476 ± 3 kJ/mol
reaction energy: +113 ± 2 kJ/mol